Computed reactions, easiest found (gas phase, no zero-point energy; reactants and products apart; from a machine-learned potential)

reactant: C=C1C=C[C@@]2(Cl)[C@H](Br)[C@@H]12
product: ClC1=CC=C2C[C@@H]2[C@H]1Br
barrier: 43.7 ± 0.7 kcal/mol
reaction energy: 19.8 ± 0.6 kcal/mol

reactant: C=C1C=C[C@@]2(Cl)[C@H](Br)[C@@H]12
product: C=C1C=C(Br)C(Cl)=CC1
barrier: 62.7 ± 0.7 kcal/mol
reaction energy: -13.0 ± 0.6 kcal/mol

---

reactant: BrC1=NOC2=C1S2.C=C=NB=O
product: C#CN(B=O)[C@@]12S[C@@H]1ON=C2Br
barrier: 17.7 ± 0.8 kcal/mol
reaction energy: -56.6 ± 0.8 kcal/mol

---

reactant: C=CC(F)CC(=C)S
product: C[C@@H]1CC(=S)C[C@H]1F
barrier: 36.1 ± 0.6 kcal/mol
reaction energy: -24.0 ± 0.6 kcal/mol

reactant: C=CC(F)CC(=C)S
product: FC1CCCC(=S)C1
barrier: 41.2 ± 0.6 kcal/mol
reaction energy: -27.0 ± 0.6 kcal/mol

reactant: C=CC(F)CC(=C)S
product: C=C1C[C@@H](F)[C@@H](C)S1
barrier: 47.9 ± 2.1 kcal/mol
reaction energy: -22.5 ± 0.6 kcal/mol

reactant: C=CC(F)CC(=C)S
product: C=CC(F)CC(C)=S
barrier: 57.0 ± 0.6 kcal/mol
reaction energy: -4.8 ± 0.6 kcal/mol

reactant: C=CC(F)CC(=C)S
product: C=C/C=C/C(=C)S.F
barrier: 57.9 ± 0.6 kcal/mol
reaction energy: 5.5 ± 0.6 kcal/mol

reactant: C=CC(F)CC(=C)S
product: C=C=CCC(=C)S.F
barrier: 73.5 ± 0.6 kcal/mol
reaction energy: 23.2 ± 0.6 kcal/mol

---

reactant: C=C(COCC)C(C)(C)CC
product: C=C(C)C(C)(C)CC.CC=O
barrier: 49.5 ± 0.4 kcal/mol
reaction energy: 1.7 ± 0.4 kcal/mol

---

reactant: O=C1CC=NC12CC2
product: C1=NC2=C(C1)OCC2
barrier: 53.7 ± 2.1 kcal/mol
reaction energy: 9.5 ± 0.6 kcal/mol

reactant: O=C1CC=NC12CC2
product: CCC1=NC=CC1=O
barrier: 64.6 ± 0.6 kcal/mol
reaction energy: -1.7 ± 0.6 kcal/mol

reactant: O=C1CC=NC12CC2
product: OC1=CC=NC12CC2
barrier: 73.6 ± 0.6 kcal/mol
reaction energy: 6.2 ± 0.6 kcal/mol

reactant: O=C1CC=NC12CC2
product: O=C1C[C]NC12CC2
barrier: 81.2 ± 0.6 kcal/mol
reaction energy: 36.9 ± 0.6 kcal/mol

reactant: O=C1CC=NC12CC2
product: [C-]#[N+]C1(C(C)=O)CC1
barrier: 83.5 ± 0.6 kcal/mol
reaction energy: 17.8 ± 0.6 kcal/mol

---

reactant: NC(F)=C=CCP
product: N/C(F)=C\C1CP1
barrier: 28.9 ± 0.5 kcal/mol
reaction energy: -21.8 ± 0.5 kcal/mol

reactant: NC(F)=C=CCP
product: N/C(F)=C/C1CP1
barrier: 29.6 ± 0.5 kcal/mol
reaction energy: -20.7 ± 0.5 kcal/mol

reactant: NC(F)=C=CCP
product: F.N=C=C=CCP
barrier: 46.3 ± 0.5 kcal/mol
reaction energy: 14.7 ± 0.5 kcal/mol

reactant: NC(F)=C=CCP
product: C#CC(N)F.C=P
barrier: 47.5 ± 0.5 kcal/mol
reaction energy: 24.5 ± 0.5 kcal/mol

reactant: NC(F)=C=CCP
product: C#CC(=N)F.CP
barrier: 77.5 ± 0.5 kcal/mol
reaction energy: 15.4 ± 0.5 kcal/mol